Isomers by computed energy, kcal/mol (gas phase, no zero-point energy; best shapes found; machine-learned potential, ±0.6 kcal/mol)

CCN=C=NC(=O)C#N < [C-]#[N+]/C([C]N=O)=N/CC < C/C=N\C1=NC/1=C\N=O < CCN=C=NC#CN=O
0.0, 74.9, 94.2, 98.5

C/N=C(/ON)C(C)F < C[C@H]1N(C)[C@]1(F)ON < C[CH-]/[N+](C)=C(/F)ON
0.0, 17.1, 47.5

FSC1=CCCC1 < FCC(=S)C1CC1 < FC1(C2CC2)CS1 < C=C/C=C(\C)SF < C=CCC(=C)SF < C=C(SF)C1CC1
0.0, 8.5, 9.5, 12.9, 19.2, 24.1

O=C1CC=C(CF)N1 < O=C1CCC(CF)=N1 < OC1=NC(CF)C=C1 < C=CC(CF)N=C=O < C[C@H]1[C@H](F)[C@@H]1N=C=O < N#COC/C=C/CF < C=C/C(CF)=N\[C]O < O=C1[C@H]2CN1[C@H]2CF
0.0, 3.9, 9.4, 15.8, 24.0, 41.0, 64.9, 67.7

C=C(CC)/C(C)=N/C < C=C(CC)/C(C)=N\C < C=N/C(C)=C(\C)CC < C=C(CC)C1(C)CN1 < CC1(C2(C)CN2)CC1 < C=C(CC)C1(C)[CH-][NH2+]1
0.0, 2.0, 3.4, 12.5, 17.0, 63.5

C=C=C(OC(=N)O)C(C)=O < C=CC(=O)C(C)ON=C=O < C=C=C1OC(=O)NOC1C < C=C=C1OC(O)=NOC1C < C=C=C(O)C(C)ON=C=O < C=C1/C(=C\C)OC1(O)N=O < C=C=C(C=C)O/C(O)=N\O < C=C=C(C=C)OC(O)N=O < C=CO/N=C(/O)OC#CC
0.0, 23.7, 28.0, 37.4, 47.8, 50.9, 52.0, 68.3, 72.0